[R]C#C with dimethylborane (addition): computed barriers for 9 substituents R (electronic energies, gas phase; relative to separate molecules; lowest routes found; machine-learned potential, ±0.6 kcal/mol)

R = difluoromethyl: C#CC(F)F.CBC → CB(C)/C=C/C(F)F

| R | barrier (kcal/mol) | reaction energy (kcal/mol) |
|---|---|---|
| H | 6.7 | -49.4 |
| vinyl | 5.9 | -51.4 |
| methyl | 4.5 | -48.6 |
| oxiranyl | 3.8 | -53.0 |
| dihydroxyboryl | 7.0 | -40.6 |
| bromo | 6.4 | -58.7 |
| difluoromethyl | 5.7 | -55.1 |
| 2-hydroxyethyl | 3.9 | -48.8 |
| isopropyl | 5.7 | -49.2 |